Calculated reactions and barriers (gas phase, no zero-point energy; products apart; closed-shell steps only; machine-learned potential)

C/C(=C(\C)[CH2:2][SH:3])[CH2:1]C → CC(/C(C)=[CH:1]/C)=[CH2:2].[SH2:3] (loss of hydrogen sulfide): broken C1-H4, C2-S3; formed S3-H4; activation energy 50.7 ± 0.6 kcal/mol   ΔE = 15.8 ± 0.6 kcal/mol

CC/[C:1](C)=[C:2](/C)C[SH:3] → CC[C@@H:1](C)[C@@:2]1(C)C[S:3]1 (rearrangement): broken S3-H4; formed C1-H4, C2-S3; activation energy 52.1 ± 0.6 kcal/mol   ΔE = -5.1 ± 0.6 kcal/mol

CC/C(C)=[C:1](/C)[CH2:2][SH:3] → CC/C(C)=[CH:1]/C.[CH2:2]=[S:3] (fragmentation): broken C1-C2, S3-H4; formed C1-H4; activation energy 80.5 ± 0.6 kcal/mol   ΔE = 27.3 ± 0.6 kcal/mol

C[NH:1][CH2:2][CH:3]1CC[C:4](C)=N1 → C[CH:4]1CC[CH:3]=N1.C[N:1]=[CH2:2] (fragmentation): broken N1-H5, C2-C3; formed C4-H5; activation energy 60.2 ± 0.6 kcal/mol   ΔE = 25.5 ± 0.6 kcal/mol

CC1=N[CH:3]([CH2:2][NH:1]C)CC1 → CC1=N[C:3](=[CH2:2])CC1.C[NH2:1] (loss of methylamine): broken N1-C2, C3-H4; formed N1-H4; activation energy 67.0 ± 0.6 kcal/mol   ΔE = 15.7 ± 0.6 kcal/mol

CNCC1CCC([CH3:1])=[N:2]1 → CNCC1CCC(=[CH2:1])[NH:2]1 ([1,3] hydrogen shift): broken C1-H3; formed N2-H3; activation energy 71.9 ± 0.6 kcal/mol   ΔE = 9.1 ± 0.6 kcal/mol

C[C:5]1=N[CH:4]([CH2:3][NH:2][CH3:1])CC1 → C[C:5]1([CH3:1])CC[CH:4]=N1.[NH:2]=[CH2:3] (fragmentation): broken C1-N2, C3-C4; formed C1-C5; activation energy 98.5 ± 2.1 kcal/mol   ΔE = 18.8 ± 0.6 kcal/mol

CC(C)[C:2]([SiH2:1]C)=[O:3] → CC(C)[C@H:2]1[Si@@H:1](C)[O:3]1 (rearrangement): broken Si1-H4; formed Si1-O3, C2-H4; activation energy 52.2 ± 0.5 kcal/mol   ΔE = -5.1 ± 0.5 kcal/mol

C[SiH2:1][C:2](=O)[CH:3](C)C → C[SiH2:1][CH:3](C)C.[O+]#[C-:2] (loss of carbon monoxide): broken Si1-C2, C2-C3; formed Si1-C3; activation energy 53.8 ± 0.5 kcal/mol   ΔE = -0.2 ± 0.5 kcal/mol

CC(C)C([SiH2:1]C)=[O:2] → CC(C)/C(=[SiH:1]\C)[OH:2] ([1,3] hydrogen shift): broken Si1-H3; formed O2-H3; activation energy 61.0 ± 0.5 kcal/mol   ΔE = 29.5 ± 0.5 kcal/mol

C[SiH2][C:1](=O)[CH:2](C)[CH3:3] → C[CH:2]=[CH2:3].C[SiH2][CH:1]=O (loss of propene): broken C1-C2, C3-H4; formed C1-H4; activation energy 68.5 ± 0.5 kcal/mol   ΔE = 32.0 ± 0.5 kcal/mol

C[SiH2]C(=[O:1])[CH:2](C)C → C[SiH2]C([OH:1])=[C:2](C)C ([1,3] hydrogen shift): broken C2-H3; formed O1-H3; activation energy 70.0 ± 0.5 kcal/mol   ΔE = 4.8 ± 0.5 kcal/mol